Computed reactions and their energies (electronic energies, gas phase; products apart; closed-shell steps only; ±0.5 kcal/mol)

reaction, reaction energy (kcal/mol)
O[C@H]1CNO[C@@H]1P>>ONCC(O)C=P  8
O[C@H]1CNO[C@@H]1P>>O.PC1=CCNO1  8
O[C@H]1CNO[C@@H]1P>>O.PC1C=CNO1  13
O[C@H]1CNO[C@@H]1P>>O=CCNOCP  10